Computed reactions, easiest found (gas phase, no zero-point energy; relative to separate molecules; products apart, ions in contact; closed-shell steps only; machine-learned potential)

{"reactant": "CSC(C)(F)NB(C)C", "reactions_kcal_mol": [{"product": "CS[B-](C)(C)/[NH+]=C(/C)F", "barrier": 31.8, "reaction_energy": 15.3, "error": 0.6, "type": "[1,3] shift of a group"}, {"product": "C/[S+]=C(\\C)N=[B-](C)C.F", "barrier": 44.8, "reaction_energy": 15.7, "error": 0.7, "type": "loss of hydrogen fluoride"}, {"product": "C=C(NB(C)C)SC.F", "barrier": 54.3, "reaction_energy": 14.8, "error": 0.7, "type": "loss of hydrogen fluoride"}, {"product": "CB(C)/N=C(/C)F.CS", "barrier": 56.4, "reaction_energy": 19.9, "error": 0.6, "type": "loss of methanethiol"}, {"product": "C=C(F)NB(C)C.CS", "barrier": 62.0, "reaction_energy": 23.3, "error": 0.6, "type": "loss of methanethiol"}, {"product": "CSCC(F)NB(C)C", "barrier": 96.1, "reaction_energy": -1.7, "error": 0.6}]}

{"reactant": "CCC1=CSCC1=O", "reactions_kcal_mol": [{"product": "CCC1C=[S+]C=C1[O-]", "barrier": 61.8, "reaction_energy": 32.9, "error": 0.6, "type": "hydrogen shift"}, {"product": "CCc1cscc1O", "barrier": 66.2, "reaction_energy": 0.8, "error": 0.6, "type": "[1,3] hydrogen shift"}]}

{"reactant": "CC12OCP1O2", "reactions_kcal_mol": [{"product": "CC1=[O+][P-]CO1", "barrier": 19.2, "reaction_energy": 8.3, "error": 0.5, "type": "ring opening"}, {"product": "CC(=O)PC=O", "barrier": 49.3, "reaction_energy": -10.4, "error": 0.4}, {"product": "C=O.CC1=PO1", "barrier": 55.1, "reaction_energy": 41.3, "error": 0.5, "type": "retro-[2+2] cycloaddition"}]}

{"reactant": "C1=CNOC1.N=C=C=CF", "reactions_kcal_mol": [{"product": "N=C=C[C@@H](F)[C@H]1C=NOC1", "barrier": 18.9, "reaction_energy": -55.6, "error": 0.7, "type": "addition"}, {"product": "N=C(/C=C\\F)C1C=NOC1", "barrier": 24.8, "reaction_energy": -62.2, "error": 0.7, "type": "addition"}, {"product": "N=C=C(CF)C1C=NOC1", "barrier": 24.8, "reaction_energy": -53.1, "error": 0.7, "type": "addition"}, {"product": "N=C1/C(=C/F)[C@@H]2CON[C@H]12", "barrier": 30.8, "reaction_energy": -45.8, "error": 2.2, "type": "[2+2] cycloaddition"}]}

{"reactant": "C#[N+]C(C)(C)C", "reactions_kcal_mol": [{"product": "CC=[N+]=C(C)C", "barrier": 80.1, "reaction_energy": -14.8, "error": 0.4, "type": "[1,3] shift of a group"}, {"product": "C[N+]1=CC1(C)C", "barrier": 88.2, "reaction_energy": 22.3, "error": 0.5}]}

{"reactant": "C=C=C=C1SS1.O=C=C([S-])C=[OH+]", "reactions_kcal_mol": [{"product": "CC#CC1=[S+]S1.O=C=C([S-])C=O", "barrier": 25.7, "reaction_energy": 1.6, "error": 2.3, "type": "hydrogen transfer between molecules"}]}

{"reactant": "CONCC1=CON1", "reactions_kcal_mol": [{"product": "CONCC(=N)C=O", "barrier": 20.6, "reaction_energy": -60.5, "error": 0.6, "type": "ring opening"}, {"product": "CO.N=CC1=CON1", "barrier": 59.9, "reaction_energy": -22.3, "error": 0.6, "type": "loss of methanol"}, {"product": "CONCC1[C]ON1", "barrier": 61.0, "reaction_energy": 34.8, "error": 0.6, "type": "[1,2] hydrogen shift"}]}

{"reactant": "C=CB1C[C@@H](O)[C@@H]1O", "reactions_kcal_mol": [{"product": "C=C[B-]1(C=[OH+])CC1O", "barrier": 16.8, "reaction_energy": 15.3, "error": 0.6, "type": "[1,2] shift of a group"}, {"product": "C=CBC/C(O)=C/O", "barrier": 36.0, "reaction_energy": -2.6, "error": 0.6}, {"product": "C=CB1O[C@H]1[C@@H](C)O", "barrier": 46.4, "reaction_energy": -25.0, "error": 0.6}]}

{"reactant": "C/C=C(\\N=C=C=S)C(C)C", "reactions_kcal_mol": [{"product": "C=C/C(=N\\C=C=S)C(C)C", "barrier": 25.7, "reaction_energy": -11.1, "error": 2.1, "type": "[1,5] hydrogen shift"}, {"product": "CC(C)C1=NC(=C=S)C1C", "barrier": 32.8, "reaction_energy": -8.6, "error": 2.1, "type": "ring closure (ring of 4)"}, {"product": "C=C/C(=[NH+]/C#C[S-])C(C)C", "barrier": 42.4, "reaction_energy": 6.6, "error": 2.1, "type": "[1,4] hydrogen shift"}, {"product": "C/C=C1\\N=C(C=S)CC1C", "barrier": 62.6, "reaction_energy": -42.7, "error": 2.1}]}

{"reactant": "C#CN(N)CC.CC(C)(S)OS", "reactions_kcal_mol": [{"product": "C=C(SC(C)(C)OS)N(N)CC", "barrier": 21.4, "reaction_energy": -40.4, "error": 0.8, "type": "addition"}, {"product": "C=C(CC(C)(S)OS)N(N)CC", "barrier": 81.7, "reaction_energy": -40.5, "error": 0.9, "type": "addition"}]}

{"reactant": "C=NN1CNCS1", "reactions_kcal_mol": [{"product": "C=NN([S-])C[NH+]=C", "barrier": 45.6, "reaction_energy": 38.8, "error": 0.5, "type": "ring opening"}, {"product": "[S-]C[NH+]1CN=NC1", "barrier": 50.4, "reaction_energy": 18.2, "error": 0.5, "type": "[3,3] sigmatropic shift"}, {"product": "C=NCS/N=N\\C", "barrier": 52.0, "reaction_energy": 11.8, "error": 0.5}, {"product": "C=NC[NH+]([S-])N=C", "barrier": 64.4, "reaction_energy": 29.1, "error": 0.5}]}

{"reactant": "NN(CCCl)/C(Cl)=C/Br", "reactions_kcal_mol": [{"product": "N=[N+](CCCl)[C-](Cl)CBr", "barrier": 38.9, "reaction_energy": 8.3, "error": 0.6, "type": "[1,4] hydrogen shift"}]}